[R]CC(=O)Cl with 1,3-butadiene (addition): calculated barriers for 7 substituents R (gas phase, no zero-point energy; relative to separate molecules; lowest routes found; ±0.7 kcal/mol)

R = bromo: C=CC=C.O=C(Cl)CBr → C=C=CCC(O)(Cl)CBr

barrier, reaction energy (kcal/mol)
- bromo  44  -1
- trifluoromethoxy  42  0
- aminomethyl  46  2
- hydroxymethyl  50  4
- difluoromethyl  48  1
- cyclopropyl  45  4
- silyl  47  5